Isomers, calculated energies in kcal/mol (gas phase, electronic energies; best shapes found)

ON1C(=S)[C@H]1S[C@H]1[C@]23O[C@]12[C@@H]3F  0.0
ON1C(=S)[C@H]1S[C][C@@]12O[C@@H]1[C@@H]2F  15.1 ± 0.9
ON1C(=S)C1[SH+][C-]1C23OC12C3F  56.2 ± 0.9

O=C1N=C(O)CC1S  0.0
N=C1CC(S)C(=O)O1  3.3 ± 0.6
O=C1NC(O)CC1=S  9.0 ± 0.6
NC(=O)CC(S)=C=O  15.2 ± 0.6
N=C1CC(S)=C(O)O1  24.2 ± 0.6
N=C(O)CC(=S)C=O  25.3 ± 0.6
N=C(O)CC(S)=C=O  26.9 ± 0.6

C1=C[C@H]2C[C@H](CO2)O1  0.0
COC1C=CC=CO1  7.6 ± 0.3
C=C/C(=C\C=O)OC  10.9 ± 0.3
COC1C=COC=C1  12.2 ± 0.3
CO[C@H]1[C@H]2C=CO[C@H]21  31.1 ± 0.3
C[O+]1[C-]2COC=CC21  87.7 ± 0.3

C=C=NC(N)C#N  0.0
N#CCN=C=CN  4.4 ± 0.5
C#CN1C(=N)C1N  45.8 ± 0.5

C=C1C(=O)C=C1C=C=O  0.0
CC(=C=O)C=C=C=C=O  24.6 ± 0.4
C[C@]12C(=O)[C@@H]1C2=C=C=O  36.9 ± 0.4

C[C@]12CCC[C@](F)(C1)N(S)N2  0.0
CC1=CC(F)(N(N)S)CCC1  3.5 ± 0.8
CC1=CC(F)(N([NH3+])[S-])CCC1  29.1 ± 0.8
C[C@H]1CCC[C@@]2(F)[C-]1[NH2+]N2S  66.3 ± 0.8

CC[C@H]1C(=N)[C@H]2S[C@@H]12  0.0
CCC1C=C([S-])C1=[NH2+]  9.1 ± 0.6
CC/C=C(/N)C1=CS1  26.0 ± 0.6
CC[C@H]1C(N)=C2S[C@H]21  45.8 ± 0.6

CSC/N=C\c1ccco1  0.0
CS/C=N\C=C1/CC=CO1  8.8 ± 0.7
CS/C=N/C=C=C/C=C\O  29.0 ± 0.7
CSCN=C=C=C/C=C\O  41.9 ± 0.7

COC(=O)C/N=C/C(C)(C)C  0.0
CO[C@H]1C=N[C@@H](C(C)(C)C)O1  10.1 ± 0.8
COC([O-])C[N+]#CC(C)(C)C  70.6 ± 0.8

CC(Br)C(=S)Br  0.0
CC(S)=C(Br)Br  5.9 ± 0.4
CC1SC1(Br)Br  7.2 ± 0.4
C=CC(S)(Br)Br  12.6 ± 0.4
CC1[C-](Br)[S+]1Br  37.5 ± 0.4